Easiest calculated reactions found for N#CCC=O, by partner (electronic energies, gas phase; relative to separate molecules; ±0.03 eV)

| partner | products | barrier (eV) | reaction energy (eV) |
|---|---|---|---|
| nitric acid | N#CCC(O)O[N+](=O)[O-] | 0.48 | -0.63 |
| cyclopentadiene | N#CC[C@H]1O[C@@H]2C=C[C@H]1C2 | 0.85 | -0.61 |
| pyrrole | N#CC[C@H]1O[C@H]2C=C[C@@H]1N2 | 0.95 | +0.35 |
| isoprene | C=CC(=C)CC(O)CC#N | 1.11 | -0.72 |
| hydrogen chloride | N#CCC(O)Cl | 1.21 | -0.54 |
| hydrogen sulfide | N#CCC(O)S | 1.60 | -0.63 |